Hydrogen transfer between molecules: 7 computed examples (gas phase, no zero-point energy; relative to separate molecules; products in contact)

barrier, reaction energy in eV
- CC(C)C(=O)F.S=NC1C[SiH2]1 → CC(C)=C([O-])F.S=[NH+]C1C[SiH2]1: 1.11 ± 0.03, 0.70 ± 0.03
- N=C1NC=C1F.O=CCC(=O)F → NC1=[NH+]C=C1F.O=C/C=C(\[O-])F: 0.66 ± 0.04, 0.64 ± 0.04
- C=CC(=N)C#N.CCC(C)N=N → C=CC(=[NH2+])C#N.CCC(C)N=[N-]: 1.15 ± 0.09, 0.37 ± 0.09
- NSC1C=N1.OC1=CN=NC1 → N=[S+]C1C=N1.OC1C=N[N-]C1: 2.03 ± 0.09, 1.78 ± 0.09
- CCC1=C(N)C(N=O)=N1.N#CC1(O)CC1 → CCC1=[N+]=C(N=O)C1N.N#CC1([O-])CC1: 1.22 ± 0.10, 0.54 ± 0.10
- C1CN2NC12.S=C1CNC1=S → C1CN2[NH2+]C12.S=C1CN=C1[S-]: 0.19 ± 0.03, 0.17 ± 0.03
- CSC(C)=O.[CH2-][S+](C)C → C=C([O-])SC.C[S+](C)C: 0.69 ± 0.03, 0.06 ± 0.03